Calculated barriers for different R in [R]C1CS1 with fluoride (gas phase, no zero-point energy; relative to the pair in contact; lowest routes found; ±0.5 kcal/mol)

R = benzyl: [F-].c1ccc(CC2CS2)cc1 → FCC([S-])Cc1ccccc1

R,barrier relative to R = H / kcal/mol,reaction energy / kcal/mol
H,0.0,-20.7
4-pyridyl,2.8,-16.5
methoxymethyl,2.9,-13.9
2-thienyl,3.6,-17.3
ethyl,3.6,-15.7
allyl,4.4,-13.4
cyclobutyl,4.5,-14.9
isopropyl,4.6,-14.2
4-cyanophenyl,5.5,-13.2
2-oxopropyl,7.2,-10.7
benzyl,7.8,-10.3
difluoromethyl,9.5,-14.2
(R = H: 1.8 kcal/mol)